Isomers, calculated energies in kJ/mol (electronic energies, gas phase; best shapes found; from a machine-learned potential, ±2 kJ/mol)

C=C(F)C=[N+]=C=C([O-])NC  0
[C-]#[N+]C(O/C=N/C)C(=C)F  16
C=C(F)C1N=C=C(NC)O1  89

CCC1=NCNC1O  0
CCC1=[N+]([O-])CNC1  162
CCC1=CNCN1O  181

CC1CCC(N)(N)O1  0
C[C@H]1C[C@@H](N)[C@@H](N)O1  29
C[C@H](O)C[C@@H](N)C=N  65
C=CC[C@@H](N)[C@@H](N)O  84
CC(C)OC(N)C=N  93
CC(CC=N)OCN  106

C=C(CC#N)OC(=O)Cl  0
C=C(O)C=C=NC(=O)Cl  98
C=C1C=C=NC(O)(Cl)O1  236